Easiest reactions found, calculated (electronic energies, gas phase; products apart; closed-shell steps only)

reactant: CC1(BN)CC1
product: C=CC(C)BN
reaction energy: -2.0 ± 0.4 kcal/mol
barrier: 64.0 ± 2.1 kcal/mol

reactant: CC1(BN)CC1
product: C/C=C(/C)BN
reaction energy: -6.9 ± 0.4 kcal/mol
barrier: 65.3 ± 0.6 kcal/mol

reactant: CC1(BN)CC1
product: CC12CC1[BH-]2[NH3+]
reaction energy: 43.6 ± 0.5 kcal/mol
barrier: 67.1 ± 0.4 kcal/mol

reactant: CC1(BN)CC1
product: C=C(BN)CC
reaction energy: -5.3 ± 0.4 kcal/mol
barrier: 72.5 ± 2.1 kcal/mol

reactant: CC1(BN)CC1
product: B=N.CC1CC1
reaction energy: 36.7 ± 0.4 kcal/mol
barrier: 77.4 ± 0.4 kcal/mol

reactant: C[SiH2][C@]1(P)N[C@@]1([SiH3])C(=O)F
product: C[SiH2]/C(P)=[NH+]\C([SiH3])=C(/[O-])F
reaction energy: -2.5 ± 0.7 kcal/mol
barrier: 25.9 ± 0.7 kcal/mol

reactant: C[SiH2][C@]1(P)N[C@@]1([SiH3])C(=O)F
product: C[SiH2]C(=P)N/C([SiH3])=C(\O)F
reaction energy: 2.5 ± 0.7 kcal/mol
barrier: 36.1 ± 0.7 kcal/mol

reactant: C[SiH2][C@]1(P)N[C@@]1([SiH3])C(=O)F
product: C[SiH2]/C(P)=N\C([SiH3])=C(/O)F
reaction energy: 5.7 ± 0.7 kcal/mol
barrier: 57.1 ± 0.7 kcal/mol

reactant: C[SiH2][C@]1(P)N[C@@]1([SiH3])C(=O)F
product: C[SiH2][C@]1(PF)N[C@@]1([SiH3])C=O
reaction energy: -5.3 ± 0.7 kcal/mol
barrier: 67.6 ± 0.8 kcal/mol

reactant: C=N[C@H]1C[C@@](C)(CC)[C@]1(C)N
product: C=C(C)CC.C=N/C=C(\C)N
reaction energy: 14.2 ± 0.8 kcal/mol
barrier: 62.1 ± 2.1 kcal/mol

reactant: C=N[C@H]1C[C@@](C)(CC)[C@]1(C)N
product: C=NCCC(C)(CC)C(C)=N
reaction energy: -4.8 ± 0.8 kcal/mol
barrier: 83.1 ± 0.8 kcal/mol